Calculated relative energies of isomers, kJ/mol (electronic energies, gas phase; best shapes found)

isomer,energy
C#CC(=N/C=N)/C(C=O)=P\C,0
C#CC1=NC=NO[C@H]2[C@@H]1P2C,130 ± 3
CC=C=C1N=CNOC2P=C12,179 ± 3
C#CC1=C2C(ONC=N1)P2C,187 ± 3
CP1C=C=C2N=CNOC=C21,188 ± 9
C#CC1=NCNO[C@H]2P3C[C@@]123,224 ± 3

isomer,energy
C/C(=C\O)CC=C=S,0
C/C(=C/O)CC#CS,48 ± 2
CC1(CO)CC1=C=S,58 ± 2
C=C(CO)CC#CS,72 ± 2
CC12COC(S)=C1C2,126 ± 2